Computed reactions, easiest found (gas phase, electronic energies; machine-learned potential)

CN/C(=C/O)N=S
* CN/C(C=O)=N/S, Ea = 0.24 ± 0.02 eV, ΔE -0.72 ± 0.02 eV  ([1,5] hydrogen shift)
* CNC1=NSC1O, Ea = 1.27 ± 0.09 eV, ΔE -0.43 ± 0.02 eV  (ring closure (ring of 4))